[R]CN(C)C=O (loss of formaldehyde): computed barriers for 19 substituents R (gas phase, no zero-point energy; products apart; closed-shell steps only; lowest routes found; machine-learned potential)

R = vinyl: C=CCN(C)C=O → C=C/C=N\C.C=O

barrier, reaction energy (kJ/mol)
R = amino, 322 ± 2, 136 ± 2
R = dimethylamino, 349 ± 3, 164 ± 2
R = methylthio, 358 ± 2, 161 ± 2
R = methoxy, 359 ± 2, 148 ± 2
R = ethyl, 367 ± 2, 181 ± 2
R = isopropyl, 373 ± 2, 182 ± 2
R = acetoxy, 373 ± 3, 164 ± 3
R = propynyl, 375 ± 2, 160 ± 2
R = chloro, 379 ± 2, 158 ± 2
R = hydroxymethyl, 384 ± 2, 193 ± 2
R = vinyl, 385 ± 2, 166 ± 2
R = dimethylphosphino, 386 ± 2, 181 ± 2
R = isopropenyl, 387 ± 2, 183 ± 2
R = H, 387 ± 2, 179 ± 1
R = 2-thienyl, 387 ± 3, 167 ± 3
R = fluoro, 388 ± 2, 154 ± 2
R = 2-oxopropyl, 389 ± 3, 190 ± 3
R = phenyl, 389 ± 3, 178 ± 3
R = silyl, 390 ± 2, 192 ± 2